Computed reactions, easiest found (electronic energies, gas phase; reactants and products apart)

reaction, barrier, reaction energy (kcal/mol)
C=C1CNO1.CN1ON=C1Cl -> CN1ONC1(Cl)CC1=CNO1 | 34.1 ± 0.8 | -9.5 ± 0.8
C=NCCCO.C=[O+][O-] -> OCCCN1COOC1 | -2.8 ± 0.6 | -55.0 ± 0.6
C=NCCCO.C=[O+][O-] -> O=[N+](CC[O-])CCCO | 9.2 ± 0.6 | -38.8 ± 0.7
C=NCc1ccc(C#N)cc1.c1ccoc1 -> N#Cc1ccc(/C=N/CC2C=COC2)cc1 | 38.3 ± 1.1 | -13.1 ± 1.1
C=NC.Cl -> CNCCl | 8.2 ± 0.3 | -18.4 ± 0.3
C=NC.Cl -> CN(C)Cl | 63.9 ± 2.0 | 8.9 ± 0.3
C=NC.Cl -> C/N=C\Cl.[H][H] | 65.6 ± 0.3 | 12.2 ± 0.3
C=NC.Cl -> C#[N+][CH2-].Cl.[H][H] | 66.1 ± 0.3 | 74.6 ± 0.3